Computed reactions and their energies (gas phase, no zero-point energy; relative to separate molecules; machine-learned potential)

product, reaction energy (kcal/mol)

CC1=CBCN1.Clc1ccco1
CC1=NCB[C@@H]1[C@H]1C=C(Cl)OC1	5.2 ± 0.8
C=C1NCB[C@@H]1[C@@H]1C=C(Cl)OC1	11.0 ± 0.8
C=C1NCB[C@@H]1[C@@H]1C=CO[C@H]1Cl	7.7 ± 0.8
CC1=NCB[C@@H]1[C@H]1C=CO[C@@H]1Cl	1.4 ± 0.8
CC1=NCB[C@@H]1[C@@]1(Cl)CC=CO1	-2.0 ± 0.9
C=C/C(P)=C1\CN1C
C/N=C1\CCC=C1P	-44.5 ± 0.6
C/C=C(\[PH-])C1=[N+](C)C1	33.5 ± 2.1